Hydrogen shift, carried by another molecule, calculated (gas phase, electronic energies; relative to separate molecules; closed-shell steps only; from a machine-learned potential)

(barrier; kcal/mol)
CC1(Cl)N=C1N.OC(=S)Br>>CC1(Cl)N=C1N.O=C(S)Br  5.3 ± 0.7
COC#CO.Clc1cccnc1>>COC=C=O.Clc1cccnc1  13.5 ± 0.8
C#CN.CN>>C=C=N.CN  27.8 ± 0.4
C#CS.NO>>C=C=S.NO  30.5 ± 0.4
C#CCO.C#[N+][O-]>>C#CCO.[C-]#[N+]O  42.9 ± 0.5
C#CN.CS>>C=C=N.CS  57.1 ± 0.4
C#CCCO.C#[N+][O-]>>C#CCCO.[C-]#[N+]O  57.5 ± 0.6
C#CN.C=COC>>C=C=N.C=COC  57.8 ± 0.5
C#CCCl.CCO>>C=C=CCl.CCO  62.1 ± 0.5
C#C.C#[N+][O-]>>C#C.[C-]#[N+]O  63.5 ± 0.4